Isomers by computed energy, kcal/mol (gas phase, electronic energies; best shapes found; machine-learned potential)

C=C/C(N)=C\C(=O)C(=N)CO < C=C1OC(C(=N)CO)=CC1N < C=C=C(N)CC(=O)C(=N)CO
0.0, 6.5 ± 0.8, 22.3 ± 0.8

CC(S)C=C=NN=C=O < CC1SC1=C=NNC=O < CC(S)C1=C=NNC1=O < CC(S)C#C/N=N\C=O < CC(S)C1=C=NN=CO1
0.0, 11.5 ± 0.7, 25.5 ± 2.1, 33.5 ± 0.6, 36.5 ± 0.6

C[C@@]1(N)CC=N[C@@H]1O < C[C@@]1(N)C=CN[C@@H]1O < CC(=N)CC/N=C/O < CC(N)(C=O)CC=N < C[C@@]12C[C@@H](N[C@@H]1O)N2
0.0, 2.6 ± 0.6, 4.6 ± 0.6, 7.1 ± 0.6, 20.5 ± 0.6

FC1=NCC=C1 < FC1=NC=CC1 < [C-]#[N+]C1(F)CC1 < FC1=N[C@H]2C[C@@H]12 < C=C(F)C1C=N1 < F[C@@]12C[C@@H]1C=N2
0.0, 2.9 ± 0.4, 38.1 ± 0.4, 45.8 ± 0.4, 46.3 ± 0.4, 56.7 ± 0.4

C=CC1C(=C=CC)P1CN < C=C=CP(C#CCC)CN < C#CCC(=C=PCN)CC < C=C1C=P(=C=[C-]CC)C[NH2+]1
0.0, 0.1 ± 0.7, 5.8 ± 0.7, 15.1 ± 0.7

NCC1=C(N)C(Cl)(CN)NC1 < NCC1=C(N)C(Cl)(CN)CN1 < NC[C@@]1(Cl)CN[C@@]2(CN)N[C@@H]12 < N=C=C(CN)NCC(Cl)CN
0.0, 4.8 ± 0.8, 19.7 ± 0.8, 34.9 ± 0.8